Computed reactions, easiest found (electronic energies, gas phase; products apart)

Reactions of C#C[C@H]1C=C[C@@H](N(C)C)C=C1
→ C#CC1C=CC=CC1.C=NC: reaction energy 13.2 ± 0.8 kcal/mol, Ea = 48.2 ± 0.8 kcal/mol
→ C#CC1=C[C@@H]2[C@H](C1)[C@@H]2N(C)C: reaction energy 3.9 ± 0.8 kcal/mol, Ea = 55.4 ± 0.8 kcal/mol
→ C#C[C@@H]1C=[C-][C@H]([NH+](C)C)C=C1: reaction energy 63.0 ± 0.8 kcal/mol, Ea = 65.9 ± 0.8 kcal/mol

* * *

Reactions of N#CC[C@H]1C=C[C@H](CF)C=C1
→ C=C=N[C@@H]1C=CC=C[C@H]1CF: reaction energy 30.7 ± 0.8 kcal/mol, Ea = 49.8 ± 0.8 kcal/mol
→ C=C1C=CC(CC#N)C=C1.F: reaction energy 3.1 ± 0.8 kcal/mol, Ea = 58.9 ± 0.8 kcal/mol
→ N#CCC1=C[C@@H]2[C@@H](CF)[C@@H]2C1: reaction energy 9.5 ± 0.8 kcal/mol, Ea = 68.3 ± 0.8 kcal/mol
→ CF.N#CCc1ccccc1: reaction energy -9.2 ± 0.8 kcal/mol, Ea = 70.2 ± 0.8 kcal/mol

* * *

Reactions of C=C(C(O)=C(C)C)C(C)SC
→ C/C=C(/C)C(O)=C(C)C.C=S: reaction energy 28.3 ± 0.8 kcal/mol, Ea = 45.6 ± 0.8 kcal/mol
→ C/C=C(\C)C(O)=C(C)C.C=S: reaction energy 29.4 ± 0.8 kcal/mol, Ea = 45.6 ± 0.8 kcal/mol
→ C=C1[C@@H](C)SC[C@@]1(O)C(C)C: reaction energy -12.3 ± 0.8 kcal/mol, Ea = 92.1 ± 2.2 kcal/mol
→ C=C1[C@@H](C)SCC(C)(C)[C@H]1O: reaction energy -14.8 ± 0.8 kcal/mol, Ea = 110.2 ± 0.8 kcal/mol

* * *

Reactions of CCC(=O)C(C)(F)C=N
→ C/C=C1\O[C@@H](N)[C@@]1(C)F: reaction energy 13.2 ± 0.6 kcal/mol, Ea = 47.2 ± 0.7 kcal/mol
→ C/C=C(\O)C(C)(F)C=N: reaction energy 8.5 ± 0.6 kcal/mol, Ea = 74.7 ± 0.6 kcal/mol
→ C=C(F)C=N.CCC=O: reaction energy 26.9 ± 0.6 kcal/mol, Ea = 84.9 ± 0.6 kcal/mol